Easiest reactions found, calculated (electronic energies, gas phase; products apart; closed-shell steps only; from a machine-learned potential)

{"reactant": "NCO[C@H]1CC=C[C@@H]1Br", "reactions_ev": [{"product": "Br.NCOC1C=CC=C1", "barrier": 1.77, "reaction_energy": 1.08, "error": 0.03, "type": "loss of hydrogen bromide"}, {"product": "Br.NCOC1=CC=CC1", "barrier": 1.98, "reaction_energy": 0.76, "error": 0.03, "type": "loss of hydrogen bromide"}, {"product": "C=N.O[C@H]1CC=C[C@@H]1Br", "barrier": 2.45, "reaction_energy": 0.8, "error": 0.03}, {"product": "Br[C@H]1C[C@H]2C[C@@H]1OCN2", "barrier": 2.47, "reaction_energy": -0.42, "error": 0.03}, {"product": "Br[C@H]1[C@H]2CC[C@@H]1OCN2", "barrier": 2.95, "reaction_energy": -0.5, "error": 0.03}, {"product": "BrC1=CCC=C1.NCO", "barrier": 3.08, "reaction_energy": 0.64, "error": 0.03}, {"product": "N[C@@H]1O[C@H]2CC[C@@H]1[C@@H]2Br", "barrier": 4.41, "reaction_energy": -0.64, "error": 0.03}]}
{"reactant": "C[C@H]1CN[C@@]1(C)CO", "reactions_ev": [{"product": "C=CCNC(C)CO", "barrier": 2.74, "reaction_energy": 0.07, "error": 0.09}, {"product": "C=C(CO)C(C)CN", "barrier": 2.95, "reaction_energy": -0.18, "error": 0.02}]}
{"reactant": "CCC(F)(Cl)N(CO)CF", "reactions_ev": [{"product": "C/C=C(\\F)N(CO)CF.Cl", "barrier": 1.48, "reaction_energy": 0.87, "error": 0.03, "type": "loss of hydrogen chloride"}, {"product": "C=O.CCC(F)(Cl)NCF", "barrier": 2.3, "reaction_energy": 0.79, "error": 0.03, "type": "loss of formaldehyde"}, {"product": "C/C=C(\\Cl)N(CO)CF.F", "barrier": 2.39, "reaction_energy": 0.69, "error": 0.03, "type": "loss of hydrogen fluoride"}, {"product": "FCN1CCCC1(F)Cl.O", "barrier": 3.71, "reaction_energy": -0.09, "error": 0.03, "type": "loss of water"}, {"product": "C=NCF.CCC(O)(F)Cl", "barrier": 4.26, "reaction_energy": 0.63, "error": 0.03}]}
{"reactant": "O=C1NC(=O)[C@H](c2ccc(F)cc2)[C@H]1C(F)(F)F", "reactions_ev": [{"product": "O=C1N=C(O)[C@H](C(F)(F)F)[C@H]1c1ccc(F)cc1", "barrier": 2.38, "reaction_energy": 0.69, "error": 0.06, "type": "[1,3] hydrogen shift"}]}